Loss of carbon monoxide: 11 computed examples (electronic energies, gas phase; products apart; closed-shell steps only; machine-learned potential, ±2 kJ/mol)

reaction energy in kJ/mol
CO[Si](Cl)(Br)C(=O)F>>CO[Si](F)(Cl)Br.[C-]#[O+]  -151
C=C(Cl)SB(CC)OC=O>>C=C(Cl)SB(O)CC.[C-]#[O+]  6
CN1CCC(=O)C1O>>CCN(C)C=O.[C-]#[O+]  -21
O=CC12CN(C1)O2>>OC12CN1C2.[C-]#[O+]  -192
O=C1OCC1(O)[SiH3]>>O=CC(O)[SiH3].[C-]#[O+]  8
C=N[C@@H]1C(=C)[C@H]1C=O>>C=NC1C=C1C.[C-]#[O+]  38
O=CC(O)CC(F)F>>OCCC(F)F.[C-]#[O+]  4
CN(C)C(=S)C(=O)C=O>>CN(C)[C]SC=O.[C-]#[O+]  159
C[C@@H]1C[C@]12OCC=C2C=O>>CC1CC1=C=CCO.[C-]#[O+]  141
C=C=C(F)C(=O)C(=O)Cl>>C=C=C(F)C(=O)Cl.[C-]#[O+]  -10
CC1=CC(=C=O)CC1Cl>>CC1=C(Cl)CC=C1.[C-]#[O+]  -4